Computed activation energies (gas phase, no zero-point energy; machine-learned potential, ±0.04 eV)

{
 "reactant": "O=P(O)(O)OP(=O)(O)OCBr",
 "reactions_ev": [
  {
   "product": "O=P([O-])(OCBr)O[P+](O)(O)O",
   "barrier": 0.46,
   "type": "[1,5] hydrogen shift"
  },
  {
   "product": "Br.O=P1(O)OCOP(=O)(O)O1",
   "barrier": 2.05,
   "type": "loss of hydrogen bromide"
  },
  {
   "product": "O=P(=O)OCBr.O=P(O)(O)O",
   "barrier": 2.21
  }
 ]
}
{
 "reactant": "C=CCOP(=O)(O)OP(=O)(O)O",
 "reactions_ev": [
  {
   "product": "C=CCOP(=O)([O-])O[P+](O)(O)O",
   "barrier": 0.47,
   "type": "[1,5] hydrogen shift"
  },
  {
   "product": "O=CCCP(=O)(O)OP(=O)(O)O",
   "barrier": 2.99
  },
  {
   "product": "O=P(O)(O)O[PH]1(O)OC=CCO1",
   "barrier": 4.31
  }
 ]
}